Isomers, calculated energies in kcal/mol (gas phase, electronic energies; best shapes found)

isomer,energy
CCCC(C)C=O,0.0
C=CC(O)CCC,11.1 ± 0.3
CC[C@@H]1[C@H](C)[C@@H]1O,18.9 ± 0.3

isomer,energy
CC(=O)/C=C1/OCCS1,0.0
CC(=O)/C=C\SCC=O,10.0 ± 0.6
C=CO/C(S)=C/C(C)=O,22.5 ± 0.6
CC(O)=C=C1OCCS1,28.5 ± 0.6

isomer,energy
C[C@@H]1SCCC[C@@]1(S)Cl,0.0
C=CC[C@@](S)(Cl)[C@H](C)S,22.4 ± 0.6
C=CC(S)(Cl)CCCS,24.4 ± 0.6

isomer,energy
Cc1ccc(CC2CC2)o1,0.0
CC#CCC(=O)CC1CC1,29.9 ± 0.4
CC#C/C=C(\O)CC1CC1,32.2 ± 0.4
CC1=CC1C(=O)CC1CC1,46.2 ± 0.4
CC1=C=CC(CC2CC2)O1,66.6 ± 0.4